Computed activation energies (gas phase, no zero-point energy; relative to separate molecules; closed-shell steps only; machine-learned potential, ±0.8 kcal/mol)

reaction, barrier (kcal/mol)
C/C=C\C(=O)O.C=CN(C)C>>C=CN(C)CC(C)C=C(O)O  58.9
C/C=C\C(=O)O.C=CN(C)C>>CC=C=C(O)OCCN(C)C  70.9